Calculated reactions, lowest barriers found (electronic energies, gas phase; reactants and products apart; ±0.7 kcal/mol)

**C=C(C(C)=C=N)C(Br)NN**
- C=C1C(C)=C([NH-])[NH2+]NC1Br: energy change +15.8 kcal/mol, barrier 26.3 kcal/mol
- C/C(C#N)=C(/C)C(Br)NN: energy change -27.4 kcal/mol, barrier 38.4 kcal/mol
- Br.C/C(C#N)=C(C)/C=N/N: energy change -18.4 kcal/mol, barrier 41.5 kcal/mol
- Br.C=C([C]NN)C(C)=C=N: energy change +49.1 kcal/mol, barrier 62.4 kcal/mol
- C=C([C@H](Br)NN)[C@]1(C)C=N1: energy change +19.3 kcal/mol, barrier 62.9 kcal/mol
- Br.C=C(C#N)/C(C)=C/NN: energy change -6.2 kcal/mol, barrier 67.7 kcal/mol
- C/C(C=N)=C1\CNNC1Br: energy change -16.0 kcal/mol, barrier 75.6 kcal/mol


**C=C=C=C(C)Cl.NS/C(N)=C/O**
- CC(Cl)C#CC[S+](N)/C(N)=C/[O-]: energy change -2.4 kcal/mol, barrier 27.8 kcal/mol
- C=C=C(C(=C)Cl)C(N)(CO)SN: energy change -21.4 kcal/mol, barrier 37.1 kcal/mol